Computed reactant, transition state and product (gas phase, no zero-point energy; machine-learned potential, ±3 kJ/mol)

C[C@](N)(F)[C@@]12C[C@@H]1C(=O)CO2 → CC(=N)[C@@]12C[C@@H]1C(=O)CO2.F (loss of hydrogen fluoride)

21
reactant, positions in Å
C -0.26 -0.18 -2.15
C 0.12 0.84 -1.11
N -0.87 1.86 -1.00
F 1.36 1.39 -1.50
C 0.36 0.21 0.24
C 0.20 0.92 1.53
C -0.75 -0.22 1.16
C -0.33 -1.54 1.67
O -0.98 -2.34 2.30
C 1.10 -1.77 1.18
O 1.37 -0.77 0.20
H -0.37 0.30 -3.11
H -1.21 -0.65 -1.88
H 0.51 -0.94 -2.21
H -1.14 2.18 -1.92
H -0.50 2.66 -0.49
H -0.25 1.90 1.55
H 0.95 0.74 2.30
H -1.79 0.01 0.98
H 1.80 -1.70 2.01
H 1.19 -2.75 0.72

21
transition state, 185 kJ/mol above the reactant
C 0.48 0.07 -2.32
C -0.20 0.57 -1.11
N -1.19 1.42 -1.21
F 0.84 2.53 -1.48
C 0.11 -0.06 0.17
C 0.38 0.83 1.34
C -0.83 -0.09 1.37
C -0.57 -1.42 1.97
O -1.21 -1.98 2.82
C 0.66 -2.00 1.28
O 0.85 -1.25 0.09
H 0.29 0.72 -3.16
H 0.10 -0.94 -2.51
H 1.55 -0.01 -2.14
H -0.77 2.22 -1.76
H -1.63 1.71 -0.35
H 0.20 1.88 1.18
H 1.23 0.58 1.96
H -1.83 0.30 1.36
H 1.53 -1.92 1.93
H 0.51 -3.04 1.02

21
product, 15 kJ/mol relative to the reactant
C 0.80 0.18 -2.12
C -0.01 0.63 -0.95
N -0.82 1.61 -1.06
F -1.06 2.87 -3.35
C 0.23 -0.08 0.34
C 0.51 0.68 1.60
C -0.77 -0.13 1.47
C -0.67 -1.52 1.98
O -1.39 -2.08 2.76
C 0.54 -2.16 1.29
O 0.88 -1.31 0.20
H 0.59 0.81 -2.98
H 0.56 -0.86 -2.35
H 1.86 0.21 -1.88
H -1.01 2.45 -2.50
H -1.32 1.82 -0.20
H 0.39 1.75 1.57
H 1.29 0.30 2.25
H -1.73 0.36 1.45
H 1.37 -2.24 2.00
H 0.29 -3.15 0.92

Changing bonds at start, saddle and product (Å; atoms numbered as listed): C2–F4 1.41, 2.25, 3.45; N3–H15 1.01, 1.05, 1.68; F4–H15 2.65, 1.66, 0.95


CCBC(F)(F)CBr → CCC(F)(BF)CBr

16
reactant, positions in Å
C -2.06 0.00 0.52
C -0.81 0.88 0.78
B 0.36 -0.11 1.00
C 1.46 -0.44 -0.11
F 1.98 -1.69 0.04
F 2.47 0.45 0.22
C 1.08 -0.23 -1.55
Br 2.56 -0.50 -2.76
H -1.94 -0.62 -0.36
H -2.94 0.63 0.36
H -2.27 -0.65 1.37
H -1.00 1.48 1.68
H -0.67 1.56 -0.06
H 0.49 -0.70 2.03
H 0.31 -0.94 -1.83
H 0.73 0.78 -1.70

16
transition state, 58 kJ/mol above the reactant
C -1.98 -0.15 0.67
C -0.80 0.82 0.71
B 0.60 0.10 0.96
C 1.16 -0.72 -0.33
F 1.77 -1.83 -0.21
F 1.75 0.99 0.87
C 1.18 -0.15 -1.69
Br 2.57 -0.78 -2.86
H -1.90 -0.86 -0.16
H -2.94 0.36 0.56
H -2.02 -0.74 1.58
H -0.95 1.54 1.52
H -0.79 1.43 -0.21
H 0.65 -0.62 1.93
H 0.21 -0.41 -2.12
H 1.23 0.93 -1.60

16
product, -184 kJ/mol relative to the reactant
C -2.01 -0.06 -0.24
C -0.81 0.47 0.53
B 1.68 0.30 1.12
C 0.49 -0.30 0.25
F 0.28 -1.63 0.62
F 2.04 1.54 0.86
C 0.84 -0.29 -1.22
Br 2.62 -1.02 -1.50
H -1.91 0.11 -1.32
H -2.92 0.45 0.08
H -2.14 -1.13 -0.08
H -1.00 0.40 1.60
H -0.63 1.52 0.30
H 2.19 -0.28 2.02
H 0.16 -0.90 -1.80
H 0.87 0.73 -1.61

Bond lengths, start to saddle to product (Å; atoms in order): C2–B3 1.55, 1.60, 2.56; C4–F6 1.38, 2.17, 2.48; C2–C4 2.78, 2.70, 1.53; B3–F6 2.32, 1.45, 1.32


CCS/C(C)=N/N(C)C → C=C.CC(=S)NN(C)C (loss of ethylene)

23
reactant, positions in Å
C -1.01 2.37 1.49
C 0.03 1.53 2.22
S -0.47 -0.19 2.42
C -0.08 -0.87 0.85
C -0.43 -2.32 0.72
N 0.47 -0.13 -0.04
N 0.73 -0.81 -1.28
C 1.84 -0.10 -1.90
C -0.45 -0.69 -2.12
H -1.96 2.37 2.02
H -1.16 1.99 0.49
H -0.66 3.41 1.41
H 0.19 1.90 3.23
H 0.98 1.53 1.69
H -0.42 -2.80 1.70
H 0.27 -2.80 0.05
H -1.44 -2.43 0.31
H 2.71 -0.16 -1.25
H 2.07 -0.57 -2.85
H 1.60 0.96 -2.07
H -0.74 0.36 -2.26
H -0.24 -1.14 -3.09
H -1.28 -1.23 -1.66

23
transition state, 209 kJ/mol above the reactant
C 1.03 1.66 1.47
C 0.69 1.08 2.70
S -0.82 -0.65 2.46
C -0.47 -0.99 0.84
C -0.10 -2.37 0.39
N -0.47 0.05 0.03
N -0.05 -0.19 -1.33
C 0.50 1.06 -1.85
C -1.24 -0.55 -2.09
H 0.17 0.96 0.60
H 2.00 1.43 1.05
H 0.66 2.66 1.26
H 0.02 1.60 3.36
H 1.39 0.41 3.18
H 0.25 -2.95 1.24
H 0.65 -2.32 -0.39
H -0.98 -2.88 -0.02
H 1.41 1.31 -1.32
H 0.73 0.91 -2.90
H -0.21 1.89 -1.75
H -2.00 0.24 -2.05
H -0.95 -0.72 -3.12
H -1.67 -1.47 -1.69

23
product, 70 kJ/mol relative to the reactant
C 1.47 2.97 1.13
C 0.88 2.14 1.99
S -0.80 -1.16 2.72
C -0.45 -1.44 1.13
C 0.09 -2.74 0.62
N -0.65 -0.48 0.21
N -0.36 -0.65 -1.14
C 0.62 0.35 -1.55
C -1.59 -0.53 -1.92
H -0.99 0.42 0.54
H 2.38 2.68 0.61
H 1.09 3.96 0.94
H -0.02 2.43 2.52
H 1.26 1.15 2.19
H 0.19 -3.43 1.45
H 1.06 -2.58 0.15
H -0.57 -3.15 -0.14
H 1.52 0.24 -0.94
H 0.88 0.18 -2.59
H 0.25 1.37 -1.44
H -2.07 0.44 -1.78
H -1.34 -0.65 -2.97
H -2.27 -1.32 -1.62

Bond lengths, start to saddle to product (Å; atoms in order): C1–H10 1.09, 1.41, 3.60; C2–S3 1.81, 2.31, 3.78; N6–H10 4.05, 1.25, 1.02